Loss of ethylene: 6 computed examples (gas phase, no zero-point energy; products apart; closed-shell steps only)

reaction energy, barrier in kcal/mol
- C=C(C)SCC → C=C.CC(C)=S: 21.8 ± 0.4, 48.2 ± 0.4
- CCC(CN)(N=O)C(C)=S → C=C.CC(=S)/C(CN)=N/O: 7.4 ± 0.7, 48.8 ± 0.7
- C=NC(C)(CC)NPC → C/N=C(/C)NPC.C=C: 18.7 ± 0.6, 56.8 ± 0.6
- CCSOC(=O)C(C)C → C=C.CC(C)C(=O)OS: 29.2 ± 0.6, 78.2 ± 0.6
- C=CCC[C@@H](C)[C@H](N)CN → C=C.C=C[C@@H](C)[C@H](N)CN: 26.4 ± 0.7, 83.0 ± 2.1
- C=CN(C)C#CCC → C=C.CC=C=C=NC: 23.7 ± 0.6, 88.6 ± 0.6